Calculated relative energies of isomers, kJ/mol (gas phase, no zero-point energy; best shapes found; ±2 kJ/mol)

C=NC(C)/C=C\O  0
C=NC(C)/C=C/O  19
C[C@@H]1[C@@H](C=O)N1C  42
C/C=[N+](C)\C=C\[O-]  67
CC1/C(=C\O)N1C  119
C[C]N(C)/C=C\O  176

---

C=CB(C)CCP  0
C/C=C\BCCP  34
C=C(C)BCCP  42
C=CCBCCP  56
CC1CB1CCP  92

---

C=C(CBr)C(C)(N)C=O  0
C[C@@]1(N)/C(=C/Br)C[C@@H]1O  42
C[C@@]1(N)/C(=C/Br)C[C@H]1O  45

---

N/N=C1\NC(Cl)C(=O)O1  0
NNC(=O)NC(Cl)=C=O  82
N/N=c1\[nH]c(Cl)c(O)o1  113